Isomers by computed energy, kcal/mol (gas phase, electronic energies; best shapes found)

isomer,energy
CC1(C)NSOCN1O,0.0
CC1(C)NSON1CO,1.6 ± 2.1
CC(C)(N[S-])[N+](=O)CO,17.6 ± 2.1
CC(C)(N=S)N(O)CO,18.6 ± 2.1

---

isomer,energy
NC1C=CCNC1,0.0
C1C[C@@H]2N[C@@H]2CN1,10.8 ± 0.5
C=NCC/C=C\N,12.1 ± 0.5
CNC/C=C\C=N,16.1 ± 0.5
C=CCNCC=N,17.5 ± 0.5
NC1=C[CH-]C[NH2+]C1,59.1 ± 0.6

---

isomer,energy
O=C1S[C@@H](O)S[C@H]1CF,0.0
O=CSC(CF)C(=O)S,9.1 ± 0.6
O=CSC(CF)C(O)=S,9.6 ± 0.6
O=COC(=S)C(S)CF,19.5 ± 0.6
O/C=[S+]\C(CF)=C(\O)[S-],37.3 ± 0.6
O/C(=C/CF)SOC=S,45.0 ± 0.6

---

isomer,energy
CNC(C)(S)C(C)=S,0.0
CN[C@@]1(C)S[C@]1(C)S,0.3 ± 0.6
C=C(S)C(C)(S)NC,4.4 ± 0.6
C[NH2+]C(C)([S-])C(C)=S,7.5 ± 0.6